Computed barriers and reaction energies (electronic energies, gas phase; reactants and products apart; closed-shell steps only; machine-learned potential)

C=C(C(Cl)/[C:2](C)=[CH:3]/C)[NH:1]N → C=C1[C@H](Cl)[C@@H:2](C)[C@H:3](C)[N:1]1N (rearrangement): broken N1–H4; formed N1–C3, C2–H4; Ea = 60 ± 2 kcal/mol, ΔE = -17 ± 1 kcal/mol

C/[CH:4]=C(/C(Cl)[C:2](NN)=[CH2:1])[CH3:3] → C[C@@H:4]1C(=[CH2:3])[C@@H](Cl)[C@@H:2](NN)[CH2:1]1 (rearrangement): broken C3–H5; formed C1–C4, C2–H5; Ea = 77 ± 2 kcal/mol, ΔE = -12 ± 1 kcal/mol

C/C([CH:3](Cl)[C:2](NN)=[CH2:1])=[CH:4]\C → C/C(=[CH:3]\Cl)[CH2:4]C.NN[C:2]#[CH:1] (fragmentation): broken C1–H5, C2–C3; formed C4–H5; Ea = 79 ± 1 kcal/mol, ΔE = 46 ± 1 kcal/mol

C/C([CH:3](Cl)[C:2](NN)=[CH2:1])=[CH:4]\C → CC1=[C:3](Cl)[C@@H:2](NN)[CH2:1][C@H:4]1C (rearrangement): broken C3–H5; formed C1–C4, C2–H5; Ea = 85 ± 1 kcal/mol, ΔE = -15 ± 1 kcal/mol

C[CH:1](CBr)N=[O:2].OC(F)[C:4](Br)=[CH2:3] → C/[C:1](CBr)=N\[O:2][CH2:3][C@@H:4](Br)[C@H](O)F (addition): broken C1–H5; formed O2–C3, H5–C4; Ea = 33 ± 1 kcal/mol, ΔE = -36 ± 1 kcal/mol

CC(CBr)[N:1]=[O:2].O[CH:4](F)C(Br)=[CH2:3] → CC(CBr)[NH:1][O:2][CH2:3]/C(Br)=[C:4](/O)F (addition): broken C4–H5; formed N1–H5, O2–C3; Ea = 33 ± 1 kcal/mol, ΔE = -17 ± 1 kcal/mol

C/C=C/O[CH:2]=[CH2:1].C1C(=[CH2:3])[NH:4]1 → C/C=C/O[CH:2]([CH3:1])[CH2:3]C1=[N:4]C1 (addition): broken N4–H5; formed C1–H5, C2–C3; Ea = 27 ± 1 kcal/mol, ΔE = -33 ± 1 kcal/mol

C1C(=[CH2:3])[NH:4]1.C=CO/[CH:1]=[CH:2]/C → C=CO[CH2:1][CH:2](C)[CH2:3]C1=[N:4]C1 (addition): broken N4–H5; formed C1–H5, C2–C3; Ea = 32 ± 1 kcal/mol, ΔE = -31 ± 1 kcal/mol